Computed reactant, transition state and product (gas phase, no zero-point energy; from a machine-learned potential, ±3 kJ/mol)

COC(C)(/N=C\N)/C(O)=N/O → CO[C@@]1(C)N(C=N)[C@]1(O)NO

Reactant (Å):
C -1.335 1.424 1.968
O -1.199 0.060 1.582
C -0.645 -0.209 0.306
C -1.228 -1.556 -0.091
N -1.022 0.830 -0.625
C -0.554 0.862 -1.813
N 0.309 0.010 -2.442
C 0.867 -0.276 0.475
O 1.449 0.816 0.974
N 1.508 -1.327 0.116
O 2.900 -1.107 0.339
H -2.054 1.937 1.336
H -0.384 1.952 1.936
H -1.696 1.389 2.991
H -0.835 -1.907 -1.040
H -1.011 -2.292 0.678
H -2.304 -1.423 -0.172
H -0.909 1.662 -2.456
H 0.700 0.312 -3.314
H 0.843 -0.657 -1.913
H 2.395 0.620 1.043
H 3.269 -1.981 0.203

Transition state (Å), 167 kJ/mol above it:
C -1.471 1.374 1.967
O -1.361 0.002 1.603
C -0.665 -0.330 0.439
C -1.291 -1.600 -0.084
N -0.391 0.823 -0.414
C -0.241 0.710 -1.769
N 0.008 -0.369 -2.434
C 0.794 -0.201 0.493
O 1.379 0.480 1.471
N 1.606 -0.994 -0.297
O 2.850 -0.306 -0.502
H -2.013 1.938 1.212
H -0.499 1.834 2.128
H -2.033 1.364 2.897
H -0.709 -2.074 -0.865
H -1.413 -2.276 0.759
H -2.273 -1.355 -0.483
H -0.288 1.682 -2.261
H 0.123 -0.146 -3.417
H 1.173 -1.102 -1.232
H 2.279 0.668 1.168
H 3.500 -0.983 -0.295

Product (Å), at 142 kJ/mol:
C -1.222 1.517 2.026
O -1.445 0.183 1.576
C -0.727 -0.280 0.494
C -1.384 -1.539 -0.000
N -0.204 0.699 -0.480
C -0.421 0.531 -1.835
N 0.524 0.283 -2.655
C 0.740 -0.100 0.324
O 1.432 0.568 1.290
N 1.523 -1.153 -0.293
O 2.864 -0.647 -0.447
H -1.216 2.209 1.187
H -0.284 1.601 2.568
H -2.057 1.738 2.684
H -0.853 -1.975 -0.843
H -1.402 -2.264 0.809
H -2.409 -1.322 -0.293
H -1.466 0.660 -2.120
H 0.160 0.251 -3.603
H 1.221 -1.222 -1.262
H 2.314 0.708 0.922
H 3.377 -1.301 0.031

Bond lengths, start to saddle to product (Å; atoms in order): N7-H20 1.01, 1.83, 2.17; N5-C8 2.45, 1.81, 1.48; N10-H20 2.24, 1.04, 1.02


CC/C(=C/Cl)CNC → C=C(CC)CCl.C=N

Reactant (Å):
C 0.862 1.555 1.900
C 0.213 0.271 1.411
C -0.555 0.358 0.121
C -0.643 1.501 -0.556
Cl -1.544 1.648 -2.033
C -1.214 -0.920 -0.366
N -0.630 -1.522 -1.558
C 0.789 -1.811 -1.422
H 1.613 1.915 1.198
H 0.121 2.342 2.035
H 1.351 1.391 2.858
H -0.474 -0.107 2.175
H 0.971 -0.510 1.295
H -0.181 2.428 -0.262
H -1.171 -1.658 0.436
H -2.266 -0.725 -0.574
H -0.773 -0.894 -2.338
H 1.165 -2.203 -2.364
H 0.926 -2.579 -0.660
H 1.397 -0.941 -1.145

Transition state (Å), 236 kJ/mol above it:
C 0.721 1.321 2.117
C 0.059 0.076 1.540
C -0.676 0.276 0.236
C -0.033 1.038 -0.754
Cl -0.920 1.471 -2.213
C -1.529 -0.729 -0.201
N -0.344 -1.883 -1.290
C 0.819 -1.288 -1.652
H 1.544 1.671 1.496
H 0.004 2.135 2.215
H 1.130 1.109 3.103
H -0.650 -0.328 2.263
H 0.816 -0.705 1.392
H 0.652 1.829 -0.484
H -1.884 -1.452 0.519
H -2.197 -0.521 -1.023
H -0.970 -1.859 -2.091
H 1.007 -1.106 -2.707
H 1.687 -1.549 -1.054
H 0.720 0.031 -1.260

Product (Å), at 49 kJ/mol:
C 0.273 1.283 2.373
C -0.158 0.048 1.583
C -0.726 0.371 0.226
C 0.250 1.051 -0.691
Cl -0.287 1.181 -2.385
C -1.978 0.067 -0.114
N 0.969 -2.110 -1.186
C 1.249 -2.185 -2.425
H 1.087 1.815 1.881
H -0.559 1.976 2.490
H 0.621 0.998 3.364
H -0.908 -0.504 2.149
H 0.700 -0.617 1.452
H 0.452 2.066 -0.360
H -2.631 -0.418 0.598
H -2.373 0.294 -1.093
H -0.004 -1.829 -1.064
H 0.539 -1.975 -3.223
H 2.254 -2.472 -2.717
H 1.188 0.498 -0.706

Bond lengths, start to saddle to product (Å; atoms in order): C6-N7 1.46, 1.98, 3.82; C8-H20 1.10, 1.38, 3.19; C4-H20 3.24, 1.35, 1.09


C=C(CCN)C(C)(O)F → C=C(CCN)C(C)=O.F (loss of hydrogen fluoride)

Reactant (Å):
C 0.107 1.579 0.747
C -0.088 0.600 -0.135
C 1.018 0.029 -0.981
C 1.863 -1.009 -0.242
N 2.744 -0.351 0.723
C -1.443 -0.026 -0.343
C -2.573 0.484 0.517
O -1.284 -1.403 -0.231
F -1.817 0.238 -1.671
H -0.689 1.964 1.367
H 1.090 2.005 0.877
H 1.675 0.836 -1.314
H 0.591 -0.427 -1.874
H 2.410 -1.605 -0.982
H 1.207 -1.686 0.300
H 3.515 0.092 0.240
H 3.149 -1.030 1.352
H -2.714 1.551 0.372
H -2.371 0.280 1.565
H -3.490 -0.025 0.223
H -2.143 -1.814 -0.361

Transition state (Å), 156 kJ/mol above it:
C 0.140 1.693 0.594
C -0.072 0.580 -0.120
C 0.980 -0.064 -0.971
C 1.831 -1.071 -0.197
N 2.675 -0.378 0.775
C -1.354 -0.128 0.005
C -2.516 0.474 0.720
O -1.360 -1.418 -0.191
F -2.069 -0.083 -1.787
H -0.619 2.120 1.233
H 1.103 2.182 0.570
H 1.632 0.714 -1.373
H 0.504 -0.560 -1.815
H 2.401 -1.668 -0.915
H 1.173 -1.752 0.341
H 3.453 0.067 0.306
H 3.072 -1.035 1.432
H -2.646 1.521 0.475
H -2.335 0.367 1.791
H -3.405 -0.089 0.459
H -1.833 -1.193 -1.183

Product (Å), at -27 kJ/mol:
C 0.277 1.857 0.693
C 0.144 0.808 -0.127
C 1.288 0.232 -0.907
C 1.890 -1.002 -0.237
N 2.542 -0.630 1.017
C -1.163 0.120 -0.259
C -2.364 0.610 0.502
O -1.245 -0.857 -0.996
F -3.518 -2.108 -1.093
H -0.548 2.244 1.273
H 1.233 2.347 0.809
H 2.064 0.992 -1.016
H 0.946 -0.043 -1.904
H 2.564 -1.488 -0.949
H 1.096 -1.713 -0.012
H 3.412 -0.149 0.829
H 2.778 -1.454 1.551
H -2.576 1.647 0.242
H -2.171 0.569 1.573
H -3.222 -0.009 0.263
H -2.674 -1.693 -1.109

Bond lengths, start to saddle to product (Å; atoms in order): C6-F9 1.41, 1.93, 3.35; O8-H21 0.96, 1.12, 1.66; F9-H21 2.46, 1.29, 0.94